Computed activation energies (gas phase, electronic energies; relative to separate molecules; ±0.6 kcal/mol)

reaction, barrier (kcal/mol)
C=CNO/C(C)=C\N=C >> C=NC(CC=N)C(C)=O  14.3
C=CNO/C(C)=C\N=C >> [CH2-]/[NH+]=C/C1(C)CC=NO1  41.1
C=CNO/C(C)=C\N=C >> C=CN1CNC=C(C)O1  50.5
C=C(N(C)[SiH3])N(C)OC >> C/N=C(/C)N(C)[SiH3].C=O  34.0
C=C(N(C)[SiH3])N(C)OC >> C.C=C1N(C)O[SiH2]N1C  63.9
C=C(N(C)[SiH3])N(C)OC >> [CH-]=C(N(C)OC)[NH+](C)[SiH3]  80.1
CBC.OC1=C[C@@H]2O[C@H]12 >> C[BH-](C)/[O+]=C1/C=CC1O  7.8
CC1(O)CC=CC(=N)C1 >> C=C(N)/C=C\CC(C)=O  46.4
CC1(O)CC=CC(=N)C1 >> C=C1CC=CC(=N)C1.O  69.8
CC1(O)CC=CC(=N)C1 >> CC(=N)/C=C\CC(C)=O  89.8
CC1(O)CC=CC(=N)C1 >> C/C=C\C(=N)CC(C)=O  89.9
CC1(O)CC=CC(=N)C1 >> C.N=C1C=CCC(=O)C1  91.8